Ring closure (ring of 4), calculated (gas phase, no zero-point energy; closed-shell steps only)

barrier in kcal/mol
- NCC(O)C(=S)C(=O)Br → O=C(Br)[C@]1([S-])[NH2+]C[C@H]1O: 15.3 ± 0.6
- C/C=C\C1=C(C)CCC1 → C[C@H]1C=C2CCC[C@]21C: 54.2 ± 0.4
- C=C(CO)/C(=C\N)CC → CCC1=C(CO)CC1N: 56.6 ± 0.6
- C=C/N=C/C(C)C → CC(C)C1CC=N1: 39.9 ± 0.5
- CC#CC(C)N1CC1 → CC1=[C-]C(C)[N+]12CC2: 58.1 ± 0.6
- C=C(C)C(=O)N(C)CCBr → CC1=C(N(C)CCBr)OC1: 59.7 ± 0.7
- NCC#CCS → SCC1=[C-]C[NH2+]1: 57.6 ± 0.4
- C=C(C)/C(=C/N)C(=O)F → CC1=C(C(=O)F)C(N)C1: 39.2 ± 0.6
- C=C1C=CCC(=S)OC1=C=N → N=C1CC2=C1OC(=S)CC=C2: 24.2 ± 0.8
- [BH3-]/[O+]=C(\C)C=C → [BH3-][O+]1CC=C1C: 50.2 ± 0.4